Easiest reactions found, calculated (gas phase, electronic energies; machine-learned potential)

Start: C=C=C1C(C)C1(C)C
→ C=C(C)C(C)C#CC: barrier 39.9 ± 0.3 kcal/mol, reaction energy -15.8 ± 0.3 kcal/mol
→ C=C1C(=C(C)C)C1C: barrier 46.0 ± 2.0 kcal/mol, reaction energy -4.2 ± 0.3 kcal/mol
→ C=C=CC(C)(C)C=C: barrier 62.1 ± 0.4 kcal/mol, reaction energy -11.6 ± 0.3 kcal/mol
→ CC1CC#CC1(C)C: barrier 70.5 ± 0.3 kcal/mol, reaction energy 31.1 ± 0.4 kcal/mol